Loss of ammonia, calculated barrier and reaction energy (electronic energies, gas phase; products apart; closed-shell steps only; machine-learned potential)

barrier, reaction energy in kJ/mol
C/C(CCN)=N\C(=N)N>>C/C(CCN)=N\C#N.N  292 ± 3  +69 ± 3
C[C@](N)(O)[C@H](O)CCN>>CC(=O)C(O)CCN.N  190 ± 3  +30 ± 3
C=C(COC)[C@H](C)[C@H](C)N>>C=C(COC)/C(C)=C\C.N  308 ± 3  +57 ± 3
CC(C)(O)SC(N)CCN>>C=CC(N)SC(C)(C)O.N  325 ± 3  +66 ± 3
NC=O>>N.[C-]#[O+]  358 ± 1  +43 ± 1
NOC(F)OCO>>N.O=C(F)OCO  341 ± 2  -202 ± 2